Loss of hydrogen bromide, calculated barrier and reaction energy (gas phase, electronic energies; products apart; closed-shell steps only; ±3 kJ/mol)

(barrier, reaction energy; kJ/mol)
- CN(C=N)OC(O)Br → Br.CN(C=N)OC=O: 115, 21
- C#C[C@]1(CC)C(=C)[C@]1(N)Br → Br.C#CC1(CC)C(=C)C1=N: 147, 108
- COP(=O)(OC)[C@H]1CCC[C@@H]1Br → Br.COP(=O)(OC)C1=CCCC1: 202, 74
- O=NO[C@H]1CCC[C@@H]1Br → Br.O=NOC1C=CCC1: 228, 85
- C#CC(=O)C(C)(Br)C(C)=O → Br.C#CC(=O)C(=C)C(C)=O: 239, 75
- C=C(Br)C(F)(S)C(C)=O → Br.C#CC(F)(S)C(C)=O: 304, 153